Calculated relative energies of isomers, eV (gas phase, no zero-point energy; best shapes found; machine-learned potential, ±0.02 eV)

isomer,energy
CC/C(F)=C(/F)C(C)=O,0.00
C[C@@H]1[C@@](C)(F)[C@]1(F)C=O,0.63
CC[C@@]1(F)C[C@@]1(F)C=O,0.65
CCC(C)(F)C(F)=C=O,0.66

isomer,energy
CCC1SC1(C)C,0.00
CC[C@@H]1SC[C@H]1C,0.15
C=C(C)CC(C)S,0.23
C=C(C)C(S)CC,0.25

isomer,energy
CC1C=NC(C)(C)C1,0.00
CC(C)=CN=C(C)C,0.57
[C-]#[N+]C(C)(C)CCC,0.73
C=C(C)CC(C)C=N,0.77
C=CC(C)N=C(C)C,0.90
CC1[C]NC(C)(C)C1,1.44

isomer,energy
CO/C(=C\[SiH3])C(C)(C)C,0.00
COC(C=C(C)C)C[SiH3],0.13
COC1(C[SiH3])CC1(C)C,0.45